Computed reactions, easiest found (gas phase, electronic energies; products apart; from a machine-learned potential)

**CSCCS/N=C/N**
→ CSCCSNC=N: reaction energy 2 ± 1 kcal/mol   Ea = 46 ± 1 kcal/mol  ([1,3] hydrogen shift)
→ C=CSC.NCN=S: reaction energy 48 ± 2 kcal/mol   Ea = 66 ± 1 kcal/mol
→ C=CS/N=C/N.CS: reaction energy 23 ± 1 kcal/mol   Ea = 78 ± 1 kcal/mol  (loss of methanethiol)

---

**NC1=NN(C(F)=S)[Si]1(N)N**
→ N/C(=N/N=C=S)[Si](N)(N)F: reaction energy -36 ± 1 kcal/mol   Ea = 25 ± 1 kcal/mol
→ NC#[N+][Si](N)(N)/N=C(\F)[S-]: reaction energy -12 ± 1 kcal/mol   Ea = 46 ± 1 kcal/mol
→ N=C1NN(C(F)=S)[Si]1(N)N: reaction energy 9 ± 1 kcal/mol   Ea = 61 ± 1 kcal/mol  ([1,3] hydrogen shift)